Calculated barriers (gas phase, no zero-point energy; relative to separate molecules; ±3 kJ/mol)

# C=CCCC(=O)C=C.N
→ C=CCC/C(O)=C/CN: barrier 80 kJ/mol
→ C=CCCC(N)(O)C=C: barrier 149 kJ/mol
→ C=CC(=O)CCC(C)N: barrier 226 kJ/mol